Loss of hydrogen fluoride, calculated (gas phase, no zero-point energy; products apart; closed-shell steps only)

(barrier, reaction energy; kcal/mol)
O=NC1=CC(F)CO1 → F.O=Nc1ccco1: 51.9 ± 2.1, -6.9 ± 2.1
FC(F)(Br)C1CN1 → F.F/C(Br)=C1\CN1: 81.1 ± 0.5, +33.9 ± 0.5
C=C=CCCC(F)(S)COC → C=C=CCCC(=S)COC.F: 44.3 ± 0.8, +11.6 ± 0.8
CCC(CC)/C(F)=C/Br → CCC(=C=CBr)CC.F: 78.4 ± 0.6, +22.9 ± 0.6
COC(F)C=C=C(O)O → COC=C=C=C(O)O.F: 63.1 ± 0.6, +22.8 ± 0.6
CC1(F)CN/C1=C(/N)Cl → CC1=C(C(=N)Cl)NC1.F: 35.6 ± 0.7, +11.1 ± 0.6
C[C@]1(F)C(=S)CN[C@@H]1Br → C=C1C(=S)CNC1Br.F: 58.5 ± 0.6, +14.5 ± 0.6
CCCOC(CF)COCC → C=C(COCC)OCCC.F: 67.0 ± 0.8, +7.9 ± 0.8
CC(C)(O)C(N)NF → CC(C)(O)C(=N)N.F: 50.3 ± 0.6, -46.7 ± 0.6
CO[C@]1(F)C[C@H](Br)C=N1 → COC1=CC(Br)C=N1.F: 50.7 ± 0.6, +19.6 ± 0.6
NNC(F)=C=CON → F.NN=C=C=CON: 34.8 ± 0.6, +12.9 ± 0.6
CC(F)C1=CCON1 → C=CC1=CCON1.F: 63.1 ± 0.6, +12.5 ± 0.6
CC1(F)CC=CO1 → Cc1ccco1.F: 48.8 ± 0.5, +3.4 ± 0.5
CO[C@]1(F)C[C@H](Br)C=N1 → COC1=NC=C(Br)C1.F: 47.9 ± 0.6, +12.5 ± 0.6
C=C(OC)C(N)(F)S → C=C(OC)C(=N)S.F: 38.4 ± 0.6, +7.0 ± 0.6
CN(COC(=O)F)NS → CN1COC(=O)N1S.F: 38.8 ± 0.6, +1.9 ± 0.6
O=C=C1CCC(F)NC1 → F.O=C=C1CCC=NC1: 43.0 ± 0.6, +14.8 ± 0.6